Isomers by computed energy, kcal/mol (gas phase, no zero-point energy; best shapes found; machine-learned potential)

NC(=O)C=S  0.0
N=C(O)C=S  12.2 ± 0.3
N=C1OC1S  39.1 ± 0.3

C[Si](C)(C)[C@H]1CC[C@H](F)C1=O  0.0
C[Si](C)(C)C1=C(O)C(F)CC1  5.8 ± 0.8
C[Si](C)(C)C1CCC(F)=C1O  11.9 ± 0.8
C=C(F)C(=O)C(C)[Si](C)(C)C  13.2 ± 0.8
C[Si](C)(C)/C=C/CC(F)C=O  22.5 ± 0.8
C[Si](C)(C)CCCC(F)=C=O  35.7 ± 0.8

COC(=O)[C@H]1CC[C@H](OC)C1=O  0.0
CO/C(O)=C1\CCC(OC)C1=O  6.9 ± 0.5
C=CC(C(=O)OC)/C(O)=C/OC  27.9 ± 0.5

FC1CCC2=C1OCCC2  0.0
FC1=C2OCCCC2CC1  7.1 ± 0.7
C[C@@H]1CC2=C(O1)[C@@H](F)CC2  7.1 ± 0.7
C=CC[C@H]1CC[C@H](F)C1=O  7.6 ± 0.7
O[C@@]12CC=C[C@H]1CC[C@@H]2F  8.3 ± 0.7
C=CCC1=C(O)C(F)CC1  12.1 ± 0.7
C=C/C=C/CCC(F)C=O  25.0 ± 0.7

CSC1C=NOC1  0.0
C=C(/C=N/O)SC  8.7 ± 0.5
C=C(/C=[NH+]\[O-])SC  17.9 ± 0.5
C=C(CN=O)SC  25.7 ± 0.5

O[C@@H]1CC[C@H]2CCO[C@]21O  0.0
O=C1[C@H](CCO)CC[C@H]1O  5.2 ± 0.4
CCC(CCO)C(=O)C=O  17.9 ± 0.4
C=C(CCO)C(=O)C(C)O  20.1 ± 0.4
OCC[C@@H]1CC[C@H]2O[C@@]12O  25.5 ± 0.4
C=CC(O)/C(O)=C\CCO  36.1 ± 0.4